Calculated barriers (gas phase, no zero-point energy; relative to separate molecules; closed-shell steps only; machine-learned potential)

{"reactant": "COC(C)(O)N=C=O", "reactions_kcal_mol": [{"product": "COC(C)=O.N#CO", "barrier": 24.0, "error": 0.6}, {"product": "COC(C)=O.N=C=O", "barrier": 28.6, "error": 0.6, "type": "loss of isocyanic acid"}, {"product": "CC(=O)N=C=O.CO", "barrier": 41.3, "error": 0.6, "type": "loss of methanol"}, {"product": "C/C(O)=N/C=O.C=O", "barrier": 52.7, "error": 0.6, "type": "loss of formaldehyde"}]}

---

{"reactant": "CB[C@H]1CC[C@@](C=N)(NN)C1", "reactions_kcal_mol": [{"product": "CBC1CCC(=N)C1.N=CN", "barrier": 63.9, "error": 0.8}, {"product": "C=C1CC(C)(NN)C=[NH+][BH-]1C", "barrier": 99.4, "error": 0.8}]}

---

{"reactant": "C/C(O)=C/CC(C)Cl", "reactions_kcal_mol": [{"product": "C/C=C/C=C(/C)O.Cl", "barrier": 56.3, "error": 0.6, "type": "loss of hydrogen chloride"}, {"product": "CC(=O)CCC(C)Cl", "barrier": 63.1, "error": 0.6, "type": "[1,3] hydrogen shift"}, {"product": "C=CC(C)=O.CCCl", "barrier": 65.8, "error": 0.6}, {"product": "C=CC(C)O.C=CCl", "barrier": 71.8, "error": 0.6}, {"product": "C=C=CCC(C)Cl.O", "barrier": 85.7, "error": 0.6, "type": "loss of water"}, {"product": "C.CC(Cl)CC=C=O", "barrier": 92.5, "error": 0.6, "type": "loss of methane"}]}

---

{"reactant": "CC1(O)CNOCC1=O", "reactions_kcal_mol": [{"product": "C=NOC/C(O)=C(\\C)O", "barrier": 46.6, "error": 0.6}, {"product": "C=C(O)C(C)(O)CN=O", "barrier": 50.8, "error": 0.6}, {"product": "C[C@]12CNOC[C@@]1(O)O2", "barrier": 56.6, "error": 0.6}, {"product": "C=C1CNOCC1=O.O", "barrier": 72.8, "error": 0.6, "type": "loss of water"}, {"product": "CC1(O)CNOC=C1O", "barrier": 74.6, "error": 0.6, "type": "[1,3] hydrogen shift"}]}

---

{"reactant": "CC(C)[C@H]1C[C@@H]1OCO", "reactions_kcal_mol": [{"product": "C=O.CC(C)[C@H]1C[C@@H]1O", "barrier": 51.0, "error": 0.4, "type": "loss of formaldehyde"}, {"product": "CC(C)=CCCOCO", "barrier": 68.8, "error": 0.4}, {"product": "CC(C)/C=C/COCO", "barrier": 72.5, "error": 0.4}, {"product": "C/C(=C\\C(C)C)OCO", "barrier": 72.8, "error": 0.4}, {"product": "CC(C)C(C=O)CCO", "barrier": 74.1, "error": 0.4}, {"product": "CC(C)C/C=C/OCO", "barrier": 75.1, "error": 2.0}, {"product": "CC(C)C(CO)CC=O", "barrier": 75.3, "error": 2.0}]}

---

{"reactant": "C=c1[nH]sc(=C=O)[pH]n1N", "reactions_kcal_mol": [{"product": "CC1=NSC(=C=O)PN1N", "barrier": 48.6, "error": 0.7, "type": "[1,3] hydrogen shift"}, {"product": "C=C(N=S)N(N)PC=C=O", "barrier": 67.0, "error": 0.7}]}

---

{"reactant": "C[C@H](F)[C@]1(C)C=CC1", "reactions_kcal_mol": [{"product": "C=C/C=C(/C)C(C)F", "barrier": 36.1, "error": 0.6, "type": "ring opening"}]}

---

{"reactant": "CC#CC1=C(C)NC=NC1C", "reactions_kcal_mol": [{"product": "C#N.CC#C/C(=C/C)C(C)=N", "barrier": 56.5, "error": 0.8, "type": "retro-[4+2] cycloaddition"}, {"product": "C/C=N\\C=N.CC#CC#CC", "barrier": 83.9, "error": 0.8, "type": "retro-[4+2] cycloaddition"}]}

---

{"reactant": "B/C(=C/F)C1=CN1O", "reactions_kcal_mol": [{"product": "BO.FC=C=C1C=N1", "barrier": 7.5, "error": 0.6}, {"product": "B/C(=C/F)C1(O)C=N1", "barrier": 20.7, "error": 0.6, "type": "[1,3] shift of a group"}, {"product": "B/C(=C/F)C1=NC1O", "barrier": 20.9, "error": 0.6, "type": "[1,3] shift of a group"}, {"product": "B/C(=C1C=N\\1)C(O)F", "barrier": 30.4, "error": 0.6, "type": "[1,5] shift of a group"}, {"product": "BC(=C=CN=O)CF", "barrier": 35.3, "error": 0.6}]}

---

{"reactant": "C#C[C@]1(SC)C(C)=C[C@H]2O[C@H]21", "reactions_kcal_mol": [{"product": "C=C=C1C(C)=C[C@H]2O[C@@H]12.C=S", "barrier": 39.9, "error": 0.8}, {"product": "C#C/C(SC)=C(C)\\C=C/C=O", "barrier": 47.0, "error": 0.8}, {"product": "C#CC1(SC)C(=O)CC=C1C", "barrier": 49.4, "error": 2.1}, {"product": "C#CC1(SC)CC(=O)C=C1C", "barrier": 61.8, "error": 2.1}, {"product": "CSC1=C=CC(C=O)C=C1C", "barrier": 67.5, "error": 0.8}]}

---

{"reactant": "C=C1CC1S.CC(=O)C1OO1", "reactions_kcal_mol": [{"product": "CC(O)(CC1=C(S)C1)C1OO1", "barrier": 37.0, "error": 0.8, "type": "addition"}]}

---

{"reactant": "NCN1CCN=CC1(O)Cl", "reactions_kcal_mol": [{"product": "Cl.NCN1CCN=CC1=O", "barrier": 5.4, "error": 0.7, "type": "loss of hydrogen chloride"}, {"product": "NC[NH+]1CCN=CC1([O-])Cl", "barrier": 42.8, "error": 0.7, "type": "[1,3] hydrogen shift"}, {"product": "O[C@]1(Cl)[C@H]2NCCN1CN2", "barrier": 64.9, "error": 0.7}, {"product": "NCN1CC=NC=C1Cl.O", "barrier": 69.5, "error": 0.7, "type": "loss of water"}, {"product": "C=N.OC1(Cl)C=NCCN1", "barrier": 70.4, "error": 0.7}]}